Easiest reactions found, calculated (gas phase, no zero-point energy; closed-shell steps only)

COCC1C=C1C1CC1

| product | barrier (kcal/mol) | reaction energy (kcal/mol) |
|---|---|---|
| CC/C=C1C=C/1COC | 62 ± 1 | 0 ± 1 |
| C=CCC1=CC1COC | 66 ± 2 | -1 ± 1 |
| C=C/C=C1\CC1COC | 76 ± 1 | -20 ± 1 |